Computed reactions, easiest found (gas phase, electronic energies; reactants and products apart; closed-shell steps only; machine-learned potential)

reactant: C=NN(C)C1=CCCC1
product: C#N.CN=C1CCCC1
reaction energy: -0.83 ± 0.03 eV
barrier: 1.41 ± 0.03 eV

reactant: C=NN(C)C1=CCCC1
product: C#N.CNC1=CCCC1
reaction energy: -0.74 ± 0.03 eV
barrier: 2.41 ± 0.03 eV

reactant: C=NN(C)C1=CCCC1
product: CN1NCC2CCC=C21
reaction energy: -0.41 ± 0.03 eV
barrier: 3.00 ± 0.03 eV

reactant: CCC(CN)/C(=C/Cl)SC
product: C=N.CC/C=C(\CCl)SC
reaction energy: +0.93 ± 0.03 eV
barrier: 2.37 ± 0.03 eV

reactant: CCC(CN)/C(=C/Cl)SC
product: C=C(CC)/C(=C/Cl)SC.N
reaction energy: +0.44 ± 0.03 eV
barrier: 2.91 ± 0.03 eV

reactant: CCC(CN)/C(=C/Cl)SC
product: CC[C@H]1CN[C@]1(CCl)SC
reaction energy: +0.18 ± 0.03 eV
barrier: 2.99 ± 0.03 eV

reactant: CCCOCC.CN=C=C(C)O
product: C/N=C\C(C)=O.CCCOCC
reaction energy: -0.87 ± 0.04 eV
barrier: 1.72 ± 0.04 eV

reactant: CC(CCCl)CCBr
product: Br.C=CC(C)CCCl
reaction energy: +0.87 ± 0.03 eV
barrier: 2.61 ± 0.03 eV

reactant: CC(CCCl)CCBr
product: C=CC(C)CCBr.Cl
reaction energy: +0.76 ± 0.02 eV
barrier: 2.64 ± 0.02 eV

reactant: CC(CCCl)CCBr
product: C=C(C)CCCl.CBr
reaction energy: +0.99 ± 0.02 eV
barrier: 4.10 ± 0.09 eV

reactant: CC(CCCl)CCBr
product: C=CCCCl.CCBr
reaction energy: +1.05 ± 0.02 eV
barrier: 4.96 ± 0.02 eV